Computed reactions, easiest found (gas phase, electronic energies; reactants and products apart; closed-shell steps only; machine-learned potential, ±0.8 kcal/mol)

Reactant: C=C(C)[Si](C)(C)C.c1c[nH]cn1
Product: C[C@]1([Si](C)(C)C)C[C@H]2N=C[C@@H]1N2
Reaction energy: -2.4 kcal/mol
Barrier: 27.7 kcal/mol

Reactant: C=C(C)[Si](C)(C)C.c1c[nH]cn1
Product: C[C@H](C[C@@H]1C=NC=N1)[Si](C)(C)C
Reaction energy: -4.9 kcal/mol
Barrier: 43.6 kcal/mol

Reactant: C=C(C)[Si](C)(C)C.c1c[nH]cn1
Product: C=C(CC1NC=CN1)[Si](C)(C)C
Reaction energy: +11.5 kcal/mol
Barrier: 45.7 kcal/mol

Reactant: C=C(C)[Si](C)(C)C.c1c[nH]cn1
Product: CC(Cn1ccnc1)[Si](C)(C)C
Reaction energy: -19.3 kcal/mol
Barrier: 48.8 kcal/mol

Reactant: C=C(C)[Si](C)(C)C.c1c[nH]cn1
Product: C=C(CC1N=CCN1)[Si](C)(C)C
Reaction energy: +3.9 kcal/mol
Barrier: 71.6 kcal/mol

Reactant: C=C=N/C=C/C.CO/C=C(/C)O
Product: C/C=C/N=C(/C)O/C(C)=C\OC
Reaction energy: -28.4 kcal/mol
Barrier: 29.9 kcal/mol

Reactant: C=C=N/C=C/C.CO/C=C(/C)O
Product: C=C=NCC(C)O/C(C)=C\OC
Reaction energy: -9.4 kcal/mol
Barrier: 54.6 kcal/mol

Reactant: C/C(=C/CN)C1CC1
Product: C=CC(C)=C1CC1.N
Reaction energy: +18.2 kcal/mol
Barrier: 59.1 kcal/mol

Reactant: C/C(=C/CN)C1CC1
Product: C[C@H](C1CC1)[C@H]1CN1
Reaction energy: +9.4 kcal/mol
Barrier: 81.1 kcal/mol

Reactant: C=C(C)c1ccc([N+](=O)[O-])cc1.C=[N+]=[N-]
Product: CC1(c2ccc([N+](=O)[O-])cc2)CCN=N1
Reaction energy: -35.9 kcal/mol
Barrier: 13.4 kcal/mol

Reactant: C=C(C)c1ccc([N+](=O)[O-])cc1.C=[N+]=[N-]
Product: CC1(c2ccc([N+](=O)[O-])cc2)CN=NC1
Reaction energy: -32.7 kcal/mol
Barrier: 15.8 kcal/mol

Reactant: C=C(C)c1ccc([N+](=O)[O-])cc1.C=[N+]=[N-]
Product: C=C(C)C1=CC=C([N+](=O)[O-])[C@H]2CN=N[C@@H]12
Reaction energy: -7.9 kcal/mol
Barrier: 21.3 kcal/mol